[R]CC(=O)OC(C)=O with methanethiol (addition): calculated barriers for 8 substituents R (gas phase, no zero-point energy; relative to separate molecules; lowest routes found; machine-learned potential, ±0.8 kcal/mol)

R = cyclopropyl: CC(=O)OC(=O)CC1CC1.CS → CSC(C)(O)OC(=O)CC1CC1

R,barrier relative to R = H / kcal/mol,reaction energy / kcal/mol
propargyl,-3.4,-8.6
silyl,-3.4,-8.6
cyclopropyl,-1.7,-8.1
bromo,-0.5,-7.2
H,0.0,-8.4
allyl,1.7,-8.0
dimethylamino,2.5,-5.8
difluoromethyl,2.8,-8.2
(R = H: 41.9 kcal/mol)